Loss of ketene, calculated barrier and reaction energy (gas phase, no zero-point energy; products apart; closed-shell steps only; machine-learned potential)

(barrier, reaction energy; eV)
C#COC(C)(C)O | C=C=O.CC(C)=O | 0.76 ± 0.01 | -0.94 ± 0.01
C#COC(=C)NCN | C=C=NCN.C=C=O | 1.31 ± 0.02 | -0.55 ± 0.02
C#COC(C)(C)O | C=C(C)O.C=C=O | 1.32 ± 0.01 | -0.47 ± 0.01
C#CO/C(C)=C/NCS | C=C=CNCS.C=C=O | 1.87 ± 0.03 | -0.12 ± 0.03
C=NC(=O)OC(=C)Cl | C=C=O.C=NC(=O)Cl | 2.01 ± 0.03 | 0.53 ± 0.02
C=C(O)SCOC | C=C=O.COCS | 2.34 ± 0.02 | 0.72 ± 0.02
C=C(C)C(CC)C(C)=O | C=C=O.CCC=C(C)C | 2.82 ± 0.02 | 1.22 ± 0.02
C#C[C@](CCl)(C(C)=O)[C@H](N)O | C=C=C(CCl)C(N)O.C=C=O | 2.86 ± 0.03 | 1.07 ± 0.03
CC(=O)[C@H]1C[C@@]1(F)C#N | C=C=O.N=C1[C@H]2C[C@@]12F | 3.85 ± 0.03 | 3.02 ± 0.03
C=C(O)CCCNO | C=C=O.CCCNO | 3.90 ± 0.02 | 0.70 ± 0.02
CS[C@](C)(N)[C@H](C)C(C)=O | C=C=O.CCC(C)(N)SC | 4.04 ± 0.03 | 1.24 ± 0.03
C=C(O)C(=O)C(C)CC | C=C=O.CCC(C)C=O | 4.61 ± 0.02 | 1.11 ± 0.02